Calculated reactions, lowest barriers found (gas phase, no zero-point energy; closed-shell steps only; from a machine-learned potential)

Reactant: CC(C)=C1CC[SiH]1N
Product: CCC([Si-]=[NH2+])=C(C)C
Barrier: 256 ± 2 kJ/mol
Reaction energy: 63 ± 2 kJ/mol

Reactant: CC(C)=C1CC[SiH]1N
Product: CCC([SiH]=N)=C(C)C
Barrier: 309 ± 2 kJ/mol
Reaction energy: 106 ± 2 kJ/mol

Reactant: CC(C)=C1CC[SiH]1N
Product: CC(C)[C@@]12CC[Si@@H]1N2
Barrier: 353 ± 2 kJ/mol
Reaction energy: 142 ± 2 kJ/mol

* * *

Reactant: CC1=C(ON)COC1
Product: C=C(C)C(C=O)ON
Barrier: 257 ± 2 kJ/mol
Reaction energy: -5 ± 2 kJ/mol

Reactant: CC1=C(ON)COC1
Product: C=C1COCC1ON
Barrier: 310 ± 9 kJ/mol
Reaction energy: 14 ± 2 kJ/mol